Computed reactions, easiest found (gas phase, electronic energies; products apart; closed-shell steps only)

reaction, barrier, reaction energy (kcal/mol)
C[C@H](F)[C@](C)(N)CN>>C=CC(C)(N)CN.F,66.8 ± 0.6,17.9 ± 0.6
C[C@H](F)[C@](C)(N)CN>>C=C(CN)C(C)F.N,73.4 ± 0.6,19.6 ± 0.6
C[C@H](F)[C@](C)(N)CN>>C.CC(F)C(=N)CN,88.8 ± 2.1,16.4 ± 0.6
C[C@H](F)[C@](C)(N)CN>>C=N.C[C@H](N)[C@H](C)F,103.0 ± 0.6,24.7 ± 0.6
C[C@H](F)[C@](C)(N)CN>>CC(=N)CN.CCF,107.8 ± 0.6,20.1 ± 0.6
C[C@H](F)[C@](C)(N)CN>>CC(F)C(CN)CN,117.7 ± 0.6,6.6 ± 0.6
CNOC(C)=N>>C=N.CC(N)=O,39.8 ± 0.5,-30.4 ± 0.4
CNOC(C)=N>>C=N.CC(=N)O,58.8 ± 0.5,-19.8 ± 0.4
CNOC(C)=N>>C=C(N)ONC,69.6 ± 0.4,13.5 ± 0.4
C=CS/C(S)=C/C>>C/C=[S+]\C([S-])=C\C,26.4 ± 0.5,25.5 ± 0.5
C=CS/C(S)=C/C>>C[C@H]1C(=S)S[C@H]1C,37.9 ± 0.5,-17.9 ± 0.5
C=CS/C(S)=C/C>>C/C=C1\S[S+]1[CH-]C,39.1 ± 2.1,21.6 ± 0.5
C=CS/C(S)=C/C>>CC=C=S.CC=S,39.8 ± 0.5,22.6 ± 0.5
C=CS/C(S)=C/C>>C=C[SH+]/C([S-])=C/C,40.4 ± 0.5,35.7 ± 0.5
C=CS/C(S)=C/C>>C#C.CCC(=S)S,58.7 ± 0.5,30.8 ± 0.5
F[C@]1(Cl)C=C[C@H]2C[C@H]2S1>>F/C(Cl)=C/C=C\CC=S,31.7 ± 0.7,8.6 ± 0.6
F[C@]1(Cl)C=C[C@H]2C[C@H]2S1>>FC1=CC=CC[CH-][S+]1Cl,40.0 ± 0.7,25.4 ± 0.6
F[C@]1(Cl)C=C[C@H]2C[C@H]2S1>>F/C(Cl)=C\C=C\CC=S,42.3 ± 0.6,7.8 ± 0.6
F[C@]1(Cl)C=C[C@H]2C[C@H]2S1>>F[C@@]1(Cl)S[C@H]2C=C[C@@H]1C2,49.3 ± 2.1,-17.6 ± 0.6
F[C@]1(Cl)C=C[C@H]2C[C@H]2S1>>FC1(Cl)CC=CC=CS1,55.4 ± 0.6,-9.9 ± 0.6
F[C@]1(Cl)C=C[C@H]2C[C@H]2S1>>FC1(Cl)C=CC=CCS1,75.4 ± 0.6,-6.3 ± 0.6